Calculated reactions (gas phase, no zero-point energy; products apart; closed-shell steps only; ±3 kJ/mol)

CCC1[CH2:1]C(C)(C)C[NH:2]1>>CCC1[CH-:1]C(C)(C)C[NH2+:2]1
broken C1–H3; formed N2–H3
barrier 313 kJ/mol, energy change 287 kJ/mol

CC1(C)C[CH:2]([CH2:1]C)[NH:3]C1>>CC1(C)C[CH:2]=[N:3]C1.C[CH3:1]
broken C1–C2, N3–H4; formed C1–H4
barrier 427 kJ/mol, energy change 58 kJ/mol

CCC1C[C:1](C)(C)[CH2:2][NH:3]1>>CCC(C[CH:1](C)C)[N:3]=[CH2:2]
broken C1–C2, N3–H4; formed C1–H4
barrier 437 kJ/mol, energy change 53 kJ/mol